Computed reactions, easiest found (electronic energies, gas phase; reactants and products apart; closed-shell steps only)

From COCC(C)(Cl)C1(C)CCC1

| product | reaction energy (kcal/mol) | barrier (kcal/mol) |
|---|---|---|
| C=C(COC)C1(C)CCC1.Cl | 22 ± 1 | 48 ± 1 |

---

From C=C[C@]1(F)[C@@H](C#N)[C@H]1F

| product | reaction energy (kcal/mol) | barrier (kcal/mol) |
|---|---|---|
| FC1=CCN=C=CC1F | 11 ± 1 | 41 ± 2 |
| C/C=C(F)\C(F)=C\C#N | -21 ± 1 | 51 ± 2 |
| C=C=C1[C@H](F)[C@@H]1C#N.F | 28 ± 1 | 87 ± 1 |

---

From CO[C@H]1CC=N[C@]1(C#N)OC

| product | reaction energy (kcal/mol) | barrier (kcal/mol) |
|---|---|---|
| CO.COC1(C#N)C=CC=N1 | 19 ± 1 | 63 ± 1 |
| CO/C=C/C=N\C(=C=N)OC | 45 ± 1 | 78 ± 1 |
| [C-]#[N+][C@](C#N)(OC)[C@H](C)OC | 23 ± 1 | 86 ± 1 |
| CO[C@@]1(C#N)N2CC[C@]21OC | 36 ± 1 | 87 ± 2 |

---

From FC1NC1=S.O=C1NSC1Br

| product | reaction energy (kcal/mol) | barrier (kcal/mol) |
|---|---|---|
| NS[C@H](Br)C(=O)N1C(=S)[C@H]1F | -22 ± 1 | 19 ± 1 |
| N[C@H](F)C(=S)N1S[C@H](Br)C1=O | -52 ± 1 | 30 ± 1 |

---

From CSC(=C=O)N1COC1

| product | reaction energy (kcal/mol) | barrier (kcal/mol) |
|---|---|---|
| C=NC(=C=O)SC.C=O | -1 ± 1 | 41 ± 1 |

---

From C[C@H](O)C1=C[C@H]1Cl

| product | reaction energy (kcal/mol) | barrier (kcal/mol) |
|---|---|---|
| CC(O)=C1C=C1.Cl | 29 ± 1 | 37 ± 1 |
| CC=O.ClC1C=C1 | 18 ± 1 | 82 ± 1 |

---

From C=C=CCN=N.N=C1C=COC1

| product | reaction energy (kcal/mol) | barrier (kcal/mol) |
|---|---|---|
| C#C[C@H](CN=N)[C@@H]1COCC1=N | -14 ± 1 | 41 ± 1 |

---

From CC/C=C(\F)C(C)/C=N/SC

| product | reaction energy (kcal/mol) | barrier (kcal/mol) |
|---|---|---|
| CC/C=C(F)/C(C)=C\NSC | 0 ± 1 | 68 ± 1 |
| CCC=C=C(C)/C=N/SC.F | 19 ± 1 | 69 ± 1 |